Calculated relative energies of isomers, eV (electronic energies, gas phase; best shapes found; machine-learned potential)

| isomer | energy |
|---|---|
| C=C1SCC(C)C1=O | 0.00 |
| C=C1SC=C(C)C1O | 0.59 ± 0.02 |
| C=C1CSC(C)=CO1 | 0.82 ± 0.02 |
| C=C1SC[C@]2(C)O[C@H]12 | 0.99 ± 0.02 |
| CC1=[S+][CH-][C@]2(C)O[C@H]12 | 2.27 ± 0.03 |
| C=C1C=C(C)O[S+]1[CH2-] | 2.32 ± 0.02 |
| CC12C=C(CO1)SC2 | 3.89 ± 0.09 |